[1,5] hydrogen shift, calculated (electronic energies, gas phase; closed-shell steps only; machine-learned potential, ±0.6 kcal/mol)

reaction energy, barrier in kcal/mol
CC(=O)/C(S)=C(/N)P → C/C(O)=C(\S)C(N)=P: 9, 18
NC/C=C(N)\C=C\O → N/C=C/C(N)=C\CO: -3, 36
C=NC1=C(C)C(OC)NOC1 → C=C1/C(=N\C)CONC1OC: 3, 37
C1=C2CCC=C2S1 → C1=CC2=C(C1)CS2: -4, 72
C=C(CC)N(C)C(=O)CBr → CC/C(C)=[N+](C)/C([O-])=C/Br: 31, 51
C=C(F)/C(=C\NO)CC → CCC(/C=N/O)=C(/C)F: -14, 22
OCC[C+]1CCCC1 → [OH2+]CCC1=CCCC1: 1, 7
Cl/C=C(\Cl)C1=CCC1 → ClC/C(Cl)=C1/C=CC1: 2, 81
N=C=C(N)C(F)=C=S → N#C/C(N)=C(\F)C=S: -46, 57
C/C=C(\O)C(=N)CC → C=C/C(O)=C(/N)CC: 9, 85